Calculated start, saddle point and product (electronic energies, gas phase; from a machine-learned potential, ±3 kJ/mol)

C/C=C1/NCCCC1S → CCC1=NCCCC1S ([1,3] hydrogen shift)

Reactant (Å):
C -2.90 -0.09 -0.09
C -1.64 -0.57 -0.73
C -0.41 -0.44 -0.22
N 0.72 -1.07 -0.79
C 1.82 -0.19 -1.19
C 1.85 1.05 -0.31
C 1.41 0.66 1.10
C -0.08 0.30 1.05
S -0.58 -0.64 2.54
H -2.72 0.62 0.71
H -3.47 -0.92 0.33
H -3.55 0.40 -0.83
H -1.74 -1.11 -1.66
H 0.45 -1.69 -1.53
H 1.73 0.11 -2.24
H 2.76 -0.74 -1.08
H 1.17 1.81 -0.70
H 2.85 1.48 -0.31
H 1.57 1.47 1.82
H 1.99 -0.20 1.43
H -0.67 1.21 1.11
H 0.11 -1.74 2.22

Transition state (Å), 244 kJ/mol above it:
C -2.93 -0.73 -0.07
C -1.64 -0.54 -0.83
C -0.37 -0.24 -0.22
N 0.54 -0.81 -0.99
C 1.89 -0.24 -1.14
C 2.05 1.03 -0.31
C 1.50 0.78 1.08
C -0.01 0.55 1.00
S -0.67 -0.24 2.51
H -3.26 0.16 0.46
H -2.85 -1.53 0.67
H -3.73 -1.00 -0.76
H -1.75 0.06 -1.73
H -0.52 -1.27 -1.58
H 2.06 -0.06 -2.20
H 2.61 -1.00 -0.82
H 1.51 1.85 -0.79
H 3.10 1.31 -0.27
H 1.70 1.61 1.76
H 1.97 -0.11 1.51
H -0.54 1.50 0.97
H 0.01 -1.38 2.37

Product (Å), at -16 kJ/mol:
C -2.77 -0.85 -0.01
C -1.78 -0.16 -0.94
C -0.36 -0.17 -0.46
N 0.54 -0.73 -1.18
C 1.91 -0.63 -0.70
C 2.23 0.81 -0.31
C 1.29 1.30 0.80
C -0.03 0.51 0.85
S -0.10 -0.71 2.22
H -2.81 -0.37 0.97
H -2.50 -1.89 0.14
H -3.77 -0.82 -0.44
H -2.08 0.88 -1.07
H -1.78 -0.63 -1.92
H 2.57 -0.96 -1.50
H 2.08 -1.30 0.15
H 2.10 1.42 -1.20
H 3.27 0.91 -0.00
H 1.06 2.36 0.65
H 1.77 1.22 1.77
H -0.85 1.18 1.12
H 0.68 -1.64 1.66

Bond lengths, start to saddle to product (Å; atoms in order): N4–H14 1.01, 1.30, 2.44; C2–H14 2.51, 1.54, 1.09


C[C@H]1[C@H]2[C@H]1[C@@]2(C#CF)N=C=O → CC1[C@@H]2C(=C=C(F)OC#N)[C@@H]12 ([3,3] sigmatropic shift)

Reactant (Å):
C -2.19 1.80 0.08
C -1.28 0.64 0.37
C -0.53 0.03 -0.77
C 0.19 0.85 0.26
C 0.61 -0.55 -0.00
C 1.85 -0.75 -0.72
C 2.89 -0.97 -1.27
F 4.00 -1.18 -1.88
N 0.33 -1.56 0.99
C 0.97 -2.53 1.32
O 1.50 -3.49 1.72
H -2.33 2.42 0.96
H -3.17 1.45 -0.24
H -1.78 2.43 -0.72
H -1.62 -0.04 1.14
H -0.61 0.17 -1.83
H 0.77 1.75 0.15

Transition state (Å), 158 kJ/mol above it:
C -2.22 1.85 0.05
C -1.24 0.73 0.26
C -0.54 0.15 -0.92
C 0.23 1.02 0.17
C 0.69 -0.24 -0.31
C 1.89 -0.75 -0.74
C 2.70 -1.67 -0.57
F 3.79 -2.28 -0.85
N 0.07 -1.71 1.30
C 1.04 -2.38 1.16
O 2.08 -2.93 0.86
H -2.34 2.42 0.97
H -3.19 1.46 -0.23
H -1.88 2.53 -0.73
H -1.48 -0.01 1.02
H -0.72 0.33 -1.97
H 0.72 1.97 0.09

Product (Å), at 73 kJ/mol:
C -2.15 2.10 -0.20
C -1.24 0.94 0.09
C -0.51 0.31 -1.06
C 0.24 1.17 0.01
C 0.66 -0.16 -0.36
C 1.66 -1.00 -0.39
C 2.44 -2.00 -0.13
F 3.59 -2.29 -0.70
N 0.15 -2.80 2.13
C 1.12 -2.88 1.51
O 2.22 -3.00 0.83
H -2.29 2.72 0.69
H -3.13 1.75 -0.52
H -1.73 2.73 -0.99
H -1.57 0.27 0.87
H -0.64 0.50 -2.11
H 0.77 2.10 -0.12

Bond lengths, start to saddle to product (Å; atoms in order): C5–N9 1.45, 2.26, 3.67; C7–O11 4.16, 2.01, 1.41


N=CCC(C=O)CS → N[C@H]1C[C@H](C=O)CS1

Reactant (Å):
N 1.08 -2.37 0.70
C 0.21 -1.72 0.03
C -0.81 -0.77 0.59
C -0.70 0.66 0.07
C -1.06 0.78 -1.39
O -1.57 -0.10 -2.04
C 0.64 1.36 0.35
S 1.97 1.01 -0.83
H 0.99 -2.16 1.69
H 0.20 -1.86 -1.05
H -0.73 -0.76 1.68
H -1.80 -1.14 0.32
H -1.47 1.25 0.59
H -0.87 1.77 -1.85
H 0.51 2.44 0.28
H 0.97 1.14 1.36
H 2.21 -0.25 -0.46

Transition state (Å), 144 kJ/mol above it:
N 1.36 -1.63 0.50
C 0.21 -1.53 -0.09
C -0.94 -0.87 0.54
C -0.76 0.62 0.12
C -1.10 0.80 -1.34
O -1.63 -0.04 -2.02
C 0.63 1.23 0.40
S 1.95 0.78 -0.81
H 1.39 -1.38 1.48
H 0.21 -1.67 -1.16
H -0.90 -0.95 1.63
H -1.89 -1.24 0.16
H -1.51 1.19 0.69
H -0.86 1.80 -1.75
H 0.53 2.31 0.37
H 0.93 0.99 1.43
H 2.13 -1.14 -0.10

Product (Å), at -75 kJ/mol:
N 1.41 -2.15 0.29
C 0.71 -1.03 -0.29
C -0.58 -0.73 0.47
C -0.94 0.72 0.23
C -1.41 0.96 -1.19
O -1.76 0.09 -1.95
C 0.33 1.53 0.50
S 1.65 0.58 -0.31
H 1.78 -1.90 1.20
H 0.50 -1.27 -1.32
H -0.40 -0.90 1.53
H -1.36 -1.41 0.14
H -1.75 1.06 0.89
H -1.42 2.02 -1.50
H 0.29 2.53 0.06
H 0.51 1.62 1.56
H 2.19 -2.43 -0.28

Bond lengths, start to saddle to product (Å; atoms in order): S8–H17 1.34, 2.05, 3.06; N1–H17 2.66, 1.09, 1.01; C2–S8 3.36, 2.97, 1.86